Computed reactions, easiest found (gas phase, electronic energies; from a machine-learned potential)

NOC1=CCS1

| product | barrier (kJ/mol) | reaction energy (kJ/mol) | kind |
|---|---|---|---|
| C=CC(=S)ON | 105 ± 2 | -63 ± 2 | ring opening |
| NC1CSC1=O | 108 ± 9 | -265 ± 2 | [1,3] shift of a group |